Isomers, calculated energies in kcal/mol (gas phase, electronic energies; best shapes found; ±0.5 kcal/mol)

| isomer | energy |
|---|---|
| CB(O)N1CC1 | 0 |
| CB([O-])[NH+]1CC1 | 18 |
| CB=NCCO | 25 |